Computed reactions, easiest found (gas phase, electronic energies; products in contact; machine-learned potential)

COc1ccc(CS(=O)[O-])cc1
  COc1ccc(/C=S(/[O-])O)cc1   barrier 178 ± 4 kJ/mol, energy change 120 ± 4 kJ/mol  ([1,3] hydrogen shift)
  C=S=O.COc1ccc([O-])cc1   barrier 288 ± 4 kJ/mol, energy change 148 ± 4 kJ/mol
NCCS(=O)[O-]
  C=CN.[O-]SO   barrier 198 ± 2 kJ/mol, energy change 159 ± 2 kJ/mol
  NC/C=S(/[O-])O   barrier 200 ± 2 kJ/mol, energy change 156 ± 2 kJ/mol  ([1,3] hydrogen shift)
  C=N.C=S([O-])O   barrier 247 ± 2 kJ/mol, energy change 209 ± 2 kJ/mol
  C=C.NS(=O)[O-]   barrier 282 ± 9 kJ/mol, energy change 52 ± 2 kJ/mol  (loss of ethylene)
O=S([O-])CC1CO1
  C=CCOS(=O)[O-]   barrier 101 ± 2 kJ/mol, energy change -88 ± 2 kJ/mol
  O=S1CC([O-])CO1   barrier 111 ± 2 kJ/mol, energy change 27 ± 2 kJ/mol  ([1,5] shift of a group)
  O=S1CC(C[O-])O1   barrier 122 ± 2 kJ/mol, energy change 95 ± 2 kJ/mol
  O=S([O-])/C=C/CO   barrier 199 ± 2 kJ/mol, energy change -35 ± 2 kJ/mol
NCS(=O)[O-]
  N/C=S(\[O-])O   barrier 201 ± 1 kJ/mol, energy change 168 ± 1 kJ/mol  ([1,3] hydrogen shift)
  N/C=S(/[O-])O   barrier 217 ± 2 kJ/mol, energy change 188 ± 1 kJ/mol  ([1,3] hydrogen shift)
O=S([O-])CCc1ccccc1
  [O-]/S(O)=C/Cc1ccccc1   barrier 201 ± 3 kJ/mol, energy change 147 ± 3 kJ/mol  ([1,3] hydrogen shift)
  C=O.[O-]SCc1ccccc1   barrier 323 ± 3 kJ/mol, energy change 142 ± 3 kJ/mol  (loss of formaldehyde)
  C=C.O=S=O.[c-]1ccccc1   barrier 345 ± 9 kJ/mol, energy change 317 ± 9 kJ/mol
CC(=O)OCS(=O)[O-]
  C=C([O-])OCS(=O)O   barrier 115 ± 2 kJ/mol, energy change 109 ± 2 kJ/mol  ([1,6] hydrogen shift)
  CC(=O)[O-].O=S1CO1   barrier 133 ± 2 kJ/mol, energy change 93 ± 2 kJ/mol
  CC1(O)OC=S([O-])O1   barrier 209 ± 2 kJ/mol, energy change 186 ± 3 kJ/mol